Calculated reactions (gas phase, electronic energies; relative to separate molecules)

Reactions of O=C1NC1CF

| product | barrier (kcal/mol) |
|---|---|
| N=CCF.[C-]#[O+] | 33.3 ± 0.4 |
| N=C1OC1CF | 38.9 ± 0.5 |
| C=CNC(=O)F | 44.6 ± 0.5 |
| O=C=NCCF | 46.8 ± 0.4 |
| N=C(O)/C=C/F | 48.8 ± 0.4 |
| O=C/N=C\CF | 68.8 ± 2.1 |
| OC1=NC1CF | 71.5 ± 0.4 |

---

Reactions of C=C(S)CNC.CSC(=S)C#N

| product | barrier (kcal/mol) |
|---|---|
| CN/C=C(\S)CC(S)(C#N)SC | 17.1 ± 0.8 |
| CN/C=C(\S)C/N=C/C(=S)SC | 35.7 ± 0.9 |
| CNCC(=S)CSC(=C=N)SC | 38.2 ± 0.8 |

---

Reactions of CC1=CC2CN12

| product | barrier (kcal/mol) |
|---|---|
| CC1=N[C@@H]2C[C@H]12 | 25.7 ± 0.4 |
| CC1=NCC=C1 | 27.0 ± 2.1 |
| CC1=NC=CC1 | 69.7 ± 0.6 |